Reactions found by calculation (gas phase, electronic energies; from a machine-learned potential)

C=C1NC[N:1]([NH2:2])[S:3]1 → C=C(NC[N:1]=[NH:2])[SH:3] (rearrangement): broken N1–S3, N2–H4; formed S3–H4; ΔE = +6 ± 1 kcal/mol, Ea = 36 ± 2 kcal/mol

C1NC(=[CH2:1])[S:4][N:2]1[NH2:3] → C(NC([CH3:1])=[S:4])[N:2]=[NH:3] (rearrangement): broken N2–S4, N3–H5; formed C1–H5; ΔE = -15 ± 1 kcal/mol, Ea = 36 ± 1 kcal/mol

C=C1NC[N:1](N)[S:2]1 → C=C(NC[N:1]=[NH2+])[S-:2] (ring opening): broken N1–S2; ΔE = +35 ± 2 kcal/mol, Ea = 37 ± 2 kcal/mol

N[N:2]1CNC(=[CH2:1])[S:3]1 → N[N:2]1CNC(=[S:3])[CH2:1]1 ([1,3] shift of a group): broken N2–S3; formed C1–N2; ΔE = -19 ± 1 kcal/mol, Ea = 51 ± 2 kcal/mol